[1,3] hydrogen shift, calculated (gas phase, no zero-point energy; closed-shell steps only; from a machine-learned potential)

(reaction energy, barrier; kcal/mol)
NC1=NC(=S)C(=O)CC1>>NC1=NC(=S)C(O)=CC1  -5 ± 1  67 ± 1
O=C1PC=C1O>>O=C1CPC1=O  -4 ± 1  71 ± 1
C=C(O)/C(OC)=C(/C)CC>>CC/C(C)=C(/OC)C(C)=O  -13 ± 1  54 ± 1
C=C1C(CC)C=CC1(F)F>>CCC1=C(C)C(F)(F)C=C1  -2 ± 1  98 ± 2
CN[SiH](O)CCC(=N)CS>>CN[SiH](O)C/C=C(\N)CS  -1 ± 1  72 ± 1